Lowest calculated barriers found (gas phase, electronic energies; from a machine-learned potential, ±0.6 kcal/mol)

Reactant: CC(=C=O)c1cccs1
Product: CC1=C2SC=CC2C1=O
Barrier: 36.4 kcal/mol
Reaction energy: +24.2 kcal/mol

Reactant: CC(=C=O)c1cccs1
Product: C=C(C=O)c1cccs1
Barrier: 67.8 kcal/mol
Reaction energy: -2.7 kcal/mol

Reactant: CC(=C=O)c1cccs1
Product: CC1=C2C=CC(S2)C1=O
Barrier: 83.5 kcal/mol
Reaction energy: +67.8 kcal/mol

Reactant: CC(=C=O)c1cccs1
Product: O=C=C1CC12C=CCS2
Barrier: 97.2 kcal/mol
Reaction energy: +38.8 kcal/mol